Isomers, calculated energies in kJ/mol (gas phase, no zero-point energy; best shapes found)

CC1=CC(=N)[CH-][N+]1=N < CC1=NNNC=C=C1 < C[C-]1C=C2NC2[N+]1=N < C/C(=C/C1=CN1)N=N
0, 198 ± 3, 240 ± 9, 250 ± 2

C/C(C=S)=C\Cl < C/C=C(\Cl)C=S < C[C@@H]1C(=S)[C@@H]1Cl < CC1=C(S)C1Cl < CC1C=C1SCl
0, 7 ± 2, 100 ± 2, 116 ± 2, 167 ± 2